Easiest calculated reactions found for CC(C)CC(=O)F, by partner (gas phase, electronic energies; reactants and products apart; closed-shell steps only)

| partner | products | barrier (kcal/mol) | reaction energy (kcal/mol) |
|---|---|---|---|
| formaldehyde oxide | CC(C)CC1(F)OCOO1 | -3.9 ± 0.7 | -44.5 ± 0.7 |
| methylenetrimethylphosphorane | CC(C)/C=C(\F)OP(C)(C)(C)C | 9.8 ± 0.8 | -4.4 ± 0.8 |
| vinyl alcohol | CC(C)CC(O)(F)CC=O | 21.0 ± 0.7 | -13.5 ± 0.7 |
| phosphaethene | CPO/C(F)=C/C(C)C | 30.4 ± 0.6 | -8.9 ± 0.6 |
| water | CC(C)CC(=O)O.F | 32.0 ± 0.6 | -5.5 ± 0.6 |
| cyclopentadiene | CC(C)CC(O)(F)C1C=CC=C1 | 37.7 ± 0.8 | -4.1 ± 0.8 |
| methyl vinyl ether | COC(C)O/C(F)=C/C(C)C | 42.2 ± 0.8 | 5.5 ± 0.8 |
| 2-methoxybutadiene | C/C=C(\CC(C(=O)F)C(C)C)OC | 56.0 ± 2.2 | -21.1 ± 0.9 |
| N,N-dimethylvinylamine | C[C@H]1CO[C@@](F)(CCN(C)C)C1 | 84.4 ± 0.8 | -10.3 ± 0.8 |
| 1-methoxybutadiene | C=C[C@H](COC)[C@H](C(=O)F)C(C)C | 84.5 ± 1.0 | -15.6 ± 0.9 |